Calculated barriers (electronic energies, gas phase; relative to separate molecules; closed-shell steps only)

C=C[C@@H]1N[C@H]1P(C)C
* C=C[CH-]/[NH+]=C/P(C)C, barrier 1.58 ± 0.02 eV  (ring opening)
* C=CC(C=N)P(C)C, barrier 2.07 ± 0.09 eV
* C/C=C\C(=N)P(C)C, barrier 2.46 ± 0.03 eV
* C=CC/N=C/P(C)C, barrier 3.12 ± 0.02 eV
* C=C[C@@H]1NP(C)[C@H]1C, barrier 4.30 ± 0.09 eV

COc1ccc([C@@H]2N[C@H]2CN)cc1
* COc1ccc(/C=N/CCN)cc1, barrier 3.00 ± 0.04 eV
* COC1=CC/C(=C\C(=N)CN)C=C1, barrier 3.56 ± 0.10 eV

CC(O)CCBr.OC1C=NSS1
* C[C@@H](CCBr)O[C@@H]1NSS[C@H]1O, barrier 2.04 ± 0.04 eV  (addition)

C/N=N/C#COCF
* C/N=N/C(=C=O)CF, barrier 2.07 ± 0.10 eV  ([1,3] shift of a group)
* C=NNC#COCF, barrier 2.84 ± 0.02 eV  ([1,3] hydrogen shift)

CC(=O)N[C@@H]1N[C@H]1CCO
* CC(=O)/N=C/C(N)CCO, barrier 2.46 ± 0.09 eV

C=CCOC(O)N=C
* C/N=C/O.C=CC=O, barrier 1.66 ± 0.02 eV
* C=CCO.C=NC=O, barrier 1.89 ± 0.02 eV
* C=CCOC=O.C=N, barrier 1.93 ± 0.02 eV
* OC1=NCCCCO1, barrier 2.63 ± 0.02 eV
* C=NC1OCCCO1, barrier 3.02 ± 0.02 eV

C=NC(CC)(CC)CC
* C=C.CCC(CC)=NC, barrier 2.39 ± 0.03 eV  (loss of ethylene)
* C#N.CCC(CC)CC, barrier 3.19 ± 0.09 eV  (loss of hydrogen cyanide)
* CCC1(CC)CCC=N1.[H][H], barrier 4.49 ± 0.03 eV  (loss of hydrogen)
* C=N/C(=C/C)CC.CC, barrier 4.80 ± 0.03 eV  (loss of ethane)

C1=NOC=NS1.CN([S+]=O)C(=O)N(N)[O-]
* C#N.CN1C(=O)N(N)OS1=O.O=CN=S, barrier 1.35 ± 0.10 eV  (loss of hydrogen cyanide)